Calculated reactions and barriers (electronic energies, gas phase; products apart; ±0.6 kcal/mol)

reactant: CO[C@:1]1(C)[O:2][CH2:3][O:4][C@H:5](C)[O:6]1
product: CO[C:1](C)=[O:6].C[CH:5]=[O:4].[O:2]=[CH2:3]
bonds: broken C1–O2, C3–O4, C5–O6
barrier: 42.4 kcal/mol
reaction energy: 19.6 kcal/mol

reactant: O=[C:1]1[O:2][CH2:3]NSC[O:4]1
product: C1SN[CH2:3][O:4]1.O=[C:1]=[O:2]
bonds: broken C1–O4, O2–C3; formed C3–O4
barrier: 28.7 kcal/mol
reaction energy: -10.2 kcal/mol

reactant: O=C1OC[NH:1][S:2][CH2:3]O1
product: O=C(OC[NH2:1])O[CH:3]=[S:2]
bonds: broken N1–S2, C3–H4; formed N1–H4
barrier: 65.0 kcal/mol
reaction energy: -7.9 kcal/mol

reactant: O=[C:1]1OCSN[CH2:3][O:2]1
product: O=[CH:1]OCSN[CH:3]=[O:2]
bonds: broken C1–O2, C3–H4; formed C1–H4
barrier: 77.8 kcal/mol
reaction energy: -6.9 kcal/mol